Easiest reactions found, calculated (gas phase, electronic energies; reactants and products apart; closed-shell steps only)

C[C@@H]1NCCC[C@]1(P)C(=O)O
  C[C@@H]1NCCC[C@@]12PC2(O)O   barrier 222 ± 3 kJ/mol, reaction energy 120 ± 3 kJ/mol
  C[C@@H]1[NH2+]C[CH-]C[C@]1(P)C(=O)O   barrier 312 ± 3 kJ/mol, reaction energy 275 ± 3 kJ/mol
  C[C@@H]1NCCC[C@H]1P.O=C=O   barrier 317 ± 3 kJ/mol, reaction energy -21 ± 3 kJ/mol


CC1(COC(=O)Cl)CO1
  CC1(Cl)COC(=O)OC1   barrier 227 ± 3 kJ/mol, reaction energy -109 ± 3 kJ/mol
  CC(C=O)COC(=O)Cl   barrier 248 ± 9 kJ/mol, reaction energy -79 ± 3 kJ/mol
  C/C(=C\OC(=O)Cl)CO   barrier 265 ± 3 kJ/mol, reaction energy -37 ± 3 kJ/mol
  C=C(CO)COC(=O)Cl   barrier 266 ± 3 kJ/mol, reaction energy -27 ± 3 kJ/mol
  C=C(C)OCOC(=O)Cl   barrier 275 ± 3 kJ/mol, reaction energy -22 ± 3 kJ/mol
  CC1(Cl)COC(=O)CO1   barrier 301 ± 3 kJ/mol, reaction energy -83 ± 3 kJ/mol


C=NC(C#N)(CC=N)C(=C)Cl
  C=C(Cl)C1(C#N)C=CNCN1   barrier 218 ± 3 kJ/mol, reaction energy -47 ± 3 kJ/mol
  C#N.C=C(Cl)C(=C=N)CC=N   barrier 230 ± 3 kJ/mol, reaction energy 90 ± 3 kJ/mol
  C=C=N.C=N/C(C#N)=C(\C)Cl   barrier 268 ± 3 kJ/mol, reaction energy 79 ± 3 kJ/mol
  C=C=N.C=N/C(C#N)=C(/C)Cl   barrier 273 ± 3 kJ/mol, reaction energy 100 ± 3 kJ/mol
  C=C(Cl)C1(C#N)CC=NN1C   barrier 329 ± 3 kJ/mol, reaction energy -7 ± 3 kJ/mol


COC1NCO1
  C=O.COC=N   barrier 139 ± 2 kJ/mol, reaction energy -3 ± 2 kJ/mol
  C=N.COC=O   barrier 165 ± 2 kJ/mol, reaction energy -44 ± 2 kJ/mol


C=NC(O)(CCF)ONC
  C=N.CNOC(=O)CCF   barrier 176 ± 3 kJ/mol, reaction energy 13 ± 3 kJ/mol
  C=NC(=O)CCF.CNO   barrier 204 ± 3 kJ/mol, reaction energy 46 ± 3 kJ/mol
  C=N.C=NC(O)(O)CCF   barrier 254 ± 3 kJ/mol, reaction energy -71 ± 3 kJ/mol
  C=CC(O)(N=C)ONC.F   barrier 277 ± 3 kJ/mol, reaction energy 70 ± 3 kJ/mol


C=C(C)/C=N\Cl.N=C(O)C(N)=O
  CC(/C=N\Cl)CNC(=O)C(N)=O   barrier 101 ± 4 kJ/mol, reaction energy -146 ± 4 kJ/mol
  CC(C)(/C=N\Cl)NC(=O)C(N)=O   barrier 124 ± 4 kJ/mol, reaction energy -141 ± 4 kJ/mol
  CC(C)(/C=N\Cl)OC(=N)C(=N)O   barrier 175 ± 4 kJ/mol, reaction energy -3 ± 4 kJ/mol
  C=C(C)C(=N)Cl.NC(=O)C(N)=O   barrier 198 ± 4 kJ/mol, reaction energy -189 ± 4 kJ/mol
  CC(=C=NCl)COC(N)C(=N)O   barrier 280 ± 4 kJ/mol, reaction energy 99 ± 4 kJ/mol
  CC(/C=N\Cl)CNC(=O)C(=N)O   barrier 296 ± 4 kJ/mol, reaction energy -80 ± 4 kJ/mol